Calculated relative energies of isomers, kJ/mol (electronic energies, gas phase; best shapes found)

| isomer | energy |
|---|---|
| C=C(C)C(=O)c1ccc(C(F)(F)F)cc1 | 0 |
| C=CCC(=O)c1ccc(C(F)(F)F)cc1 | 14 ± 4 |
| O=C(c1ccc(C(F)(F)F)cc1)C1CC1 | 24 ± 4 |

| isomer | energy |
|---|---|
| C=C=C=C/C(N=O)=C1/CN=N1 | 0 |
| C=C=C/C=C(/N=O)C1=CN=N1 | 41 ± 9 |
| C=C=CC1=C(N=O)C2=CNN21 | 130 ± 9 |
| C=C=CC1C(N=O)=C2C=NN21 | 135 ± 9 |